Calculated reactions and barriers (gas phase, no zero-point energy; reactants and products apart; closed-shell steps only; machine-learned potential)

C=C(C)C[C:1](CCl)([OH:2])[NH2:3]>>C=C(C)C[C:1](CCl)=[O:2].[NH3:3]
broken C1–N3, O2–H4; formed N3–H4
activation energy 38.6 ± 0.6 kcal/mol; ΔE 11.3 ± 0.6 kcal/mol

C=C(C)C[C:1](N)([OH:2])[CH2:3][Cl:4]>>C=C(C)C[C:1](N)([CH2:3][OH:2])[Cl:4]
broken C1–O2, C3–Cl4; formed C1–Cl4, O2–C3
activation energy 49.8 ± 0.6 kcal/mol; ΔE 3.5 ± 0.6 kcal/mol

C=C(C)C[C:1](CCl)([OH:2])[NH2:3]>>C=C(C)C[C:1](CCl)=[NH:3].[OH2:2]
broken C1–O2, N3–H4; formed O2–H4
activation energy 53.7 ± 0.6 kcal/mol; ΔE 13.7 ± 0.6 kcal/mol

C=C(C)[CH2:3][C:1](N)(CCl)[OH:2]>>C=C(C)[CH3:3].N[C:1](CCl)=[O:2]
broken C1–C3, O2–H4; formed C3–H4
activation energy 72.2 ± 0.6 kcal/mol; ΔE -0.5 ± 0.6 kcal/mol

C[CH:2](C=[CH2:1])C(=O)[C:3](C)=[CH2:4]>>C[C:2]1=C[CH2:1][C:3](C)([CH3:4])C1=O
broken C2–H5; formed C1–C3, C4–H5
activation energy 62.2 ± 0.4 kcal/mol; ΔE -27.2 ± 0.4 kcal/mol

CC(C#CF)=[NH:1].O=C1C[CH:2]=C1Cl>>C/C(C#CF)=[NH+:1]/[CH:2]1CC([O-])=C1Cl
formed N1–C2
activation energy 16.8 ± 0.8 kcal/mol; ΔE 12.4 ± 0.8 kcal/mol

CC(C#[C:2]F)=[NH:1].ClC1=CC[C:4]1=[O:3]>>CC1=C=[C:2](F)[O:3][C:4]2(CC=C2Cl)[NH:1]1
formed N1–C4, C2–O3
activation energy 29.4 ± 0.8 kcal/mol; ΔE -15.8 ± 0.8 kcal/mol

C[C:1](C#CF)=[NH:2].ClC1=[CH:4]CC1=[O:3]>>C[C@@:1]1(C#CF)[NH:2][C@@H:4]2CC(=C2Cl)[O:3]1
formed C1–O3, N2–C4
activation energy 51.4 ± 0.9 kcal/mol; ΔE 49.4 ± 0.9 kcal/mol

CC(C#[C:2]F)=[NH:1].O=C1C(Cl)=C[CH2:3]1>>CC(=C=[C:2](F)[CH:3]1C=C(Cl)C1=O)[NH2:1]
broken C3–H4; formed N1–H4, C2–C3
activation energy 67.7 ± 0.9 kcal/mol; ΔE -39.4 ± 0.9 kcal/mol

C[C@:1]1(O)CC[C@:2]1(C)[O:3][F:4]>>C[C@:1]1(O)CC[C@:2](C)([F:4])[O:3]1
broken C1–C2, O3–F4; formed C1–O3, C2–F4
activation energy 18.2 ± 0.6 kcal/mol; ΔE -103.9 ± 0.6 kcal/mol

C[C@:1]1([OH:2])CC[C@:3]1(C)[O:4][F:5]>>C[C:1](CC[C:3](C)=[O:4])=[O:2].[FH:5]
broken C1–C3, O2–H6, O4–F5; formed F5–H6
activation energy 20.4 ± 2.1 kcal/mol; ΔE -90.2 ± 0.6 kcal/mol

C[C@]1(O)C[CH2:1][C@:2]1(C)[O:3][F:4]>>C[C@]1(O)C[CH2:1][O:3][C@:2]1(C)[F:4]
broken C1–C2, O3–F4; formed C1–O3, C2–F4
activation energy 28.2 ± 0.7 kcal/mol; ΔE -93.3 ± 0.6 kcal/mol